Calculated barriers (gas phase, electronic energies; closed-shell steps only; machine-learned potential, ±4 kJ/mol)

OB(O)c1ncccc1-c1ccccc1

| product | barrier (kJ/mol) |
|---|---|
| OB1O[C@@H]2C=CC=C[C@H]2c2cccnc21 | 354 |


COP(=O)(OC)Oc1ccccn1

| product | barrier (kJ/mol) |
|---|---|
| COP1(O)(Oc2ccccn2)CO1 | 306 |


CN(C)c1cccnc1C(=O)N=[N+]=[N-]

| product | barrier (kJ/mol) |
|---|---|
| CN(C)c1cccnc1-c1nnno1 | 77 |
| CN(C)c1cccnc1N=C=O.N#N | 110 |
| CN(C)C1(N=[N+]=[N-])C=CC=NC1=C=O | 220 |


Cc1ccc(-c2ncccc2CN)cc1

| product | barrier (kJ/mol) |
|---|---|
| C=N.Cc1ccc(-c2ccccn2)cc1 | 430 |